Lowest calculated barriers found (gas phase, electronic energies; reactants and products apart; ±0.5 kcal/mol)

**C=COC(C)(C)OC**

| product | barrier (kcal/mol) | reaction energy (kcal/mol) | kind |
|---|---|---|---|
| C=C(C)OC.CC=O | 46 | +9 | loss of acetaldehyde |
| C=C(C)OC.C=CO | 59 | +19 |  |
| C=C=O.COC(C)C | 65 | +13 | loss of ketene |
| C=COC.CC(C)=O | 70 | +7 | loss of acetone |
| C=COC(=C)C.CO | 71 | +23 | loss of methanol |
| C#C.COC(C)(C)O | 82 | +31 | loss of acetylene |
| CC1COC(C)(C)O1 | 92 | -21 |  |

**C=[N+](C)[O-].CC(=C=O)C(C)(C)C**

| product | barrier (kcal/mol) | reaction energy (kcal/mol) | kind |
|---|---|---|---|
| C/C(=C1\OCN(C)O1)C(C)(C)C | 11 | -20 | [3+2] cycloaddition |
| C=NC.CC(C)(C)C(=C=O)CO | 69 | -28 |  |
| C=C(C)C.CC#COCN(C)O | 76 | +38 |  |

**BO.COc1ccc(CC=C=O)cc1**

| product | barrier (kcal/mol) | reaction energy (kcal/mol) | kind |
|---|---|---|---|
| COc1ccc(C/C=C/OBO)cc1 | 15 | -55 | addition |
| BOC(C=O)Cc1ccc(OC)cc1 | 72 | -15 | addition |